Easiest reactions found, calculated (electronic energies, gas phase; products apart)

reaction, reaction energy, barrier (kcal/mol)
NCC(Cl)NNO -> Cl.NC/C=N/NO | 12.7 ± 0.5 | 25.5 ± 0.5
NCC(Cl)NNO -> Cl.N/C=C\NNO | 15.9 ± 0.5 | 35.1 ± 0.5
NCC(Cl)NNO -> N=O.NCC(N)Cl | 10.8 ± 2.1 | 45.7 ± 0.5
NCC(Cl)NNO -> N=NC(Cl)CN.O | -17.4 ± 0.5 | 50.9 ± 2.1
NCC(Cl)NNO -> N=CCN.ONCl | 26.1 ± 0.5 | 56.7 ± 0.5
NCC(Cl)NNO -> N=C(Cl)CN.NO | -2.9 ± 0.5 | 67.9 ± 2.1
O=C[C@@]12C[C@@H]1NN2C(=O)Br -> O=C(Br)N1[NH+]=CC/C1=C\[O-] | 10.1 ± 0.7 | 17.2 ± 0.7
O=C[C@@]12C[C@@H]1NN2C(=O)Br -> N=CC/C(C=O)=N/C(=O)Br | -40.9 ± 0.7 | 44.5 ± 0.7
O=C[C@@]12C[C@@H]1NN2C(=O)Br -> O=C(Br)N1N=CC/C1=C\O | -38.0 ± 0.7 | 72.9 ± 0.7